[R]CC=C=O with ozone ([3+2] cycloaddition): computed barriers for 6 substituents R (gas phase, no zero-point energy; relative to separate molecules; lowest routes found)

R = allyl: C=CCCC=C=O.O=[O+][O-] → C=CCCC1OOOC1=O

| R | barrier (kcal/mol) | reaction energy (kcal/mol) |
|---|---|---|
| allyl | 4.5 ± 0.4 | -72.5 ± 0.5 |
| H | 4.7 ± 0.3 | -73.4 ± 0.3 |
| amino | 4.7 ± 0.6 | -72.0 ± 0.6 |
| vinyl | 5.4 ± 1.1 | -72.5 ± 1.3 |
| cyano | 7.4 ± 0.6 | -70.6 ± 0.7 |
| carboxymethyl | 7.9 ± 0.5 | -71.6 ± 0.5 |